Calculated start, saddle point and product (electronic energies, gas phase; ±0.7 kcal/mol)

COC1(C=S)CC1 → CCC(=C=S)OC

Reactant (Å):
C 0.99 0.90 -1.50
O 0.51 -0.37 -1.09
C -0.27 -0.32 0.05
C -1.66 0.15 -0.06
S -2.43 0.61 -1.40
C 0.44 -0.10 1.37
C -0.04 -1.46 1.01
H 1.59 1.37 -0.71
H 1.62 0.73 -2.37
H 0.17 1.57 -1.77
H -2.18 0.15 0.90
H -0.09 0.45 2.14
H 1.49 0.10 1.29
H -0.90 -1.87 1.52
H 0.69 -2.18 0.67

Transition state (Å), 43.9 kcal/mol above it:
C 0.42 0.18 -2.38
O 0.37 -0.74 -1.29
C -0.08 -0.29 -0.12
C -0.94 0.75 0.14
S -1.65 2.03 -0.62
C 0.03 -0.08 2.21
C 0.33 -1.05 1.11
H 0.96 1.08 -2.08
H 0.94 -0.33 -3.18
H -0.59 0.46 -2.70
H -1.14 0.61 1.29
H -0.65 -0.34 3.01
H 0.73 0.71 2.40
H -0.19 -2.00 1.21
H 1.40 -1.25 1.06

Product (Å), at -2.1 kcal/mol:
C 0.34 -0.19 -2.54
O 0.54 -0.79 -1.27
C 0.05 -0.07 -0.22
C -0.55 1.10 -0.33
S -1.27 2.49 -0.40
C -0.25 0.04 2.29
C 0.26 -0.75 1.10
H 0.84 0.78 -2.59
H 0.77 -0.86 -3.27
H -0.73 -0.05 -2.74
H -1.32 0.24 2.20
H -0.09 -0.53 3.21
H 0.26 0.99 2.38
H -0.23 -1.73 1.04
H 1.33 -0.95 1.20

Changing bonds at start, saddle and product (Å; atoms numbered as listed): C3–C6 1.52, 2.34, 2.53; C4–H11 1.09, 1.18, 2.79; C6–H11 2.67, 1.64, 1.09


CN(C[SiH2]CO)C(=O)C[SiH3] → C[NH+](C[SiH2]CO)C(=O)C[SiH2-] ([1,4] hydrogen shift)

Reactant (Å):
C -1.25 -1.11 1.44
N -0.05 -0.36 1.14
C 1.20 -1.13 1.08
Si 1.61 -1.66 -0.68
C 1.83 -0.20 -1.85
O 2.02 -0.68 -3.20
C 0.03 0.98 0.96
O 1.10 1.52 0.69
C -1.23 1.80 1.04
Si -2.09 1.91 -0.63
H -1.30 -1.38 2.50
H -1.25 -2.03 0.85
H -2.14 -0.55 1.17
H 1.09 -2.00 1.74
H 2.01 -0.51 1.48
H 2.82 -2.50 -0.67
H 0.48 -2.47 -1.19
H 1.01 0.51 -1.79
H 2.73 0.36 -1.60
H 1.20 -1.10 -3.48
H -0.92 2.80 1.32
H -1.93 1.44 1.79
H -3.22 2.85 -0.56
H -2.60 0.58 -1.02
H -1.12 2.36 -1.65

Transition state (Å), 58.1 kcal/mol above it:
C -1.18 -0.97 1.82
N -0.20 -0.33 0.93
C 1.01 -1.16 0.69
Si 1.27 -1.66 -1.11
C 1.62 -0.19 -2.23
O 1.76 -0.64 -3.58
C 0.11 1.12 1.30
O 1.26 1.43 1.47
C -1.08 1.96 1.17
Si -1.84 1.55 -0.64
H -0.82 -0.96 2.84
H -1.33 -1.99 1.48
H -2.13 -0.44 1.75
H 0.94 -2.05 1.32
H 1.87 -0.58 1.04
H 2.42 -2.59 -1.11
H 0.07 -2.37 -1.59
H 0.85 0.58 -2.14
H 2.57 0.28 -1.95
H 0.89 -0.80 -3.93
H -0.82 3.00 1.37
H -1.87 1.64 1.84
H -3.25 2.01 -0.41
H -0.79 -0.10 -0.01
H -1.29 2.68 -1.45

Product (Å), at 55.0 kcal/mol:
C -1.01 -0.95 2.31
N -0.38 -0.57 1.03
C 0.84 -1.36 0.73
Si 1.39 -1.40 -1.10
C 1.76 0.29 -1.88
O 1.32 0.34 -3.23
C -0.09 0.96 1.03
O 1.02 1.29 1.32
C -1.23 1.70 0.54
Si -1.75 0.91 -1.25
H -0.29 -0.79 3.12
H -1.28 -2.01 2.27
H -1.90 -0.35 2.48
H 0.64 -2.39 1.03
H 1.64 -0.97 1.36
H 2.61 -2.22 -1.02
H 0.37 -2.12 -1.88
H 1.37 1.12 -1.30
H 2.85 0.43 -1.90
H 0.37 0.53 -3.20
H -1.04 2.77 0.59
H -2.13 1.44 1.11
H -3.06 1.63 -1.36
H -1.06 -0.65 0.22
H -0.91 1.79 -2.14

Changing bonds at start, saddle and product (Å; atoms numbered as listed): Si10–H24 1.48, 2.05, 2.25; N2–H24 3.47, 1.13, 1.06